Lowest calculated barriers found (electronic energies, gas phase; reactants and products apart; closed-shell steps only; ±3 kJ/mol)

reaction, barrier, reaction energy (kJ/mol)
PC(S)/C=C/Br -> PC(C=S)CBr | 206 | -16
PC(S)/C=C/Br -> P=C/C=C/Br.S | 227 | 57
PC(S)/C=C/Br -> S[C@@H]1P[C@@H]1CBr | 234 | -34
PC(S)/C=C/Br -> P[C@@H]1S[C@H]1CBr | 235 | -28
C#C/C=C\C.FB(F)F -> C#C[C@@H](B(F)F)[C@H](C)F | 151 | 89
C#C/C=C\C.FB(F)F -> C/C=C\C(=C\F)B(F)F | 167 | 32
C#C/C=C\C.FB(F)F -> CC(F)C=C=CB(F)F | 186 | 56
C#C/C=C\C.FB(F)F -> C#C/C(=C\C)B(F)F.F | 220 | 117
C#C/C=C\C.FB(F)F -> C#C/C=C(\C)B(F)F.F | 225 | 119
CS/C=C\C=C\CC(=O)O -> CS/C=C\C1CCC(=O)O1 | 267 | -19
CS/C=C\C=C\CC(=O)O -> CS/C=C\C=C\C=C(O)O | 296 | 82
CS/C=C\C=C\CC(=O)O -> C/C=C/C=C\SC.O=C=O | 333 | -25